Computed reactions and their energies (gas phase, electronic energies; reactants and products apart; closed-shell steps only)

{
 "reactant": "C=C(/C=C/N)C(=C)C1CC1",
 "reactions_kcal_mol": [
  {
   "product": "C=C/C=C(\\C)C(=C)/C=C/N",
   "reaction_energy": -10.7,
   "error": 0.7
  }
 ]
}
{
 "reactant": "CC1=C(N=S)N(C)O1.N=CC#CC=O",
 "reactions_kcal_mol": [
  {
   "product": "C=C1ON(C)/C1=N/S.N=CC#CC=O",
   "reaction_energy": -10.1,
   "error": 2.2
  },
  {
   "product": "CC1=C(N(S)C(=C=C=O)C=N)N(C)O1",
   "reaction_energy": -31.1,
   "error": 2.2,
   "type": "addition"
  }
 ]
}
{
 "reactant": "Br[C@H]1C[C@@H]1Br.C=NCC1NS1",
 "reactions_kcal_mol": [
  {
   "product": "Br[C@H]1C[C@@]1(Br)CNC[C@H]1NS1",
   "reaction_energy": -22.1,
   "error": 0.8,
   "type": "addition"
  }
 ]
}